Calculated relative energies of isomers, kJ/mol (gas phase, no zero-point energy; best shapes found; from a machine-learned potential, ±2 kJ/mol)

isomer,energy
C[C@H]1CC=N[C@@H]1F,0
C[C@@H]1N=CC[C@H]1F,3
C[C@H]1C[C@H](F)C=N1,13
C=CC(F)CC=N,79
C/C=N/C=C\CF,82
C=C/N=C(/C)CF,91
C[C@@H]1N[C]C[C@H]1F,143

isomer,energy
CNC(=S)CC(C)F,0
CSC(=N)CC(C)F,31
C/N=C(/S)CC(C)F,66
CN/C(S)=C\C(C)F,92

isomer,energy
N/N=C(\C=N\S)C(O)C(=O)F,0
NNC(/C=N/S)=C(/O)C(=O)F,8
NN/C(=C/NS)C(=O)C(=O)F,24

isomer,energy
CONC(=S)C=C=N,0
COC(N)=C=C1NS1,32
CONC(=S)C#CN,62
CO/N=C(/S)C#CN,64
CONC(S)=C=C=N,106
CONC1=C(C=N)S1,151
CONC1=C=C(N)S1,211